Computed reactions and their energies (gas phase, no zero-point energy)

# NCCOCC(Cl)=C=C=C=S
* [S-]C#CC1=C(Cl)COCC[NH2+]1, ΔE = -6 ± 3 kJ/mol  (ring closure (ring of 7))
* NC/C=[O+]/C/C(Cl)=C/C#C[S-], ΔE = +128 ± 9 kJ/mol  ([1,5] hydrogen shift)

# CC=C=C1CSC1
* C=C1CS/C1=C\C, ΔE = -74 ± 2 kJ/mol  ([1,3] shift of a group)
* C=C1CS/C1=C/C, ΔE = -67 ± 2 kJ/mol  ([1,3] shift of a group)

# C/C=C/C1=NSNC1C
* C/C=C/C1=C(C)N[SH+][N-]1, ΔE = +157 ± 3 kJ/mol  (hydrogen shift)
* C/C=C/[C@H]1N=S=N[C@H]1C, ΔE = +82 ± 3 kJ/mol  ([1,4] hydrogen shift)
* C/C=C/C(N=S)C(C)=N, ΔE = +130 ± 9 kJ/mol
* C=CNSN=C=CCC, ΔE = +133 ± 3 kJ/mol